Computed reactions, easiest found (gas phase, electronic energies; products apart)

From CCC(/C=C/CCl)OC

| product | reaction energy (kcal/mol) | barrier (kcal/mol) | kind |
|---|---|---|---|
| C=O.CC/C=C/CCCl | +11 ± 1 | 49 ± 1 | loss of formaldehyde |
| C=O.CC/C=C\CCCl | +12 ± 1 | 51 ± 1 | loss of formaldehyde |
| CCC=C=CCCl.CO | +29 ± 1 | 79 ± 1 | loss of methanol |
| CC/C=C\C=C\Cl.CO | +15 ± 1 | 86 ± 1 | loss of methanol |


From C=C[C@]1(N(C)S)O[C@H]1S

| product | reaction energy (kcal/mol) | barrier (kcal/mol) | kind |
|---|---|---|---|
| C=CC(O)(C=S)N(C)S | -13 ± 1 | 42 ± 1 |  |
| C/C=C(\OC=S)N(C)S | -14 ± 1 | 47 ± 1 |  |
| CN1SCC[C@@]12O[C@H]2S | -18 ± 1 | 62 ± 2 |  |
| C[C@@H]1SN(C)[C@]12O[C@H]2S | -4 ± 1 | 68 ± 1 |  |